Calculated reactions, lowest barriers found (gas phase, electronic energies; relative to separate molecules; ±2 kJ/mol)

**C=CO.FC1=CC1**

| product | barrier (kJ/mol) | reaction energy (kJ/mol) |
|---|---|---|
| O=CCC1(F)CC1 | 69 | -266 |
| O=CC[C@H]1C[C@@H]1F | 90 | -255 |
| C=COC1(F)CC1 | 169 | -206 |

---

**C1=C(c2ccco2)C1.CN=[N+]=[N-]**

| product | barrier (kJ/mol) | reaction energy (kJ/mol) |
|---|---|---|
| CN1N=N[C@H]2C[C@]21c1ccco1 | 59 | -206 |
| CN1N=N[C@H]2OC(C3=CC3)=C[C@H]21 | 117 | -50 |
| CN1N=N[C@]2(C3=CC3)OC=C[C@H]12 | 119 | -32 |

---

**C=CC1=CC1.Cl**

| product | barrier (kJ/mol) | reaction energy (kJ/mol) |
|---|---|---|
| ClCC=C1CC1 | 102 | -121 |
| C=CC1(Cl)CC1 | 117 | -161 |
| C/C=C1\CC1Cl | 157 | -118 |
| CC(Cl)C1=CC1 | 158 | -66 |
| C=C[C@H]1C[C@@H]1Cl | 165 | -155 |
| ClCCC1=CC1 | 187 | -62 |